[3,3] sigmatropic shift, calculated (gas phase, no zero-point energy; closed-shell steps only)

barrier, reaction energy in kcal/mol
C=CC(C)(N=S)OC(C)=N | C=C/C(C)=N/SNC(C)=O | 11.1 ± 2.1 | -35.7 ± 2.1
C=C1COC1(C)SC#CF | CC1=C(CC(F)=C=S)CO1 | 18.4 ± 0.7 | -23.4 ± 0.7
C=N[C@H]1C[C@@H](Br)C[C@@H]1C#CC | CC1=C=CCC(Br)C/C=N/C1 | 33.0 ± 0.8 | 1.9 ± 0.8
C#C/C(=C\C=C)CN=C=NC | C#CC(=C)C(C=C)N(C)C#N | 34.0 ± 0.8 | 1.0 ± 0.8
C=N/C(=N/N)C(F)=C=CCC | CCC(C#CF)CN=C=NN | 48.8 ± 0.8 | 19.6 ± 0.8
CC#CC1(CC)CC(=N)O1 | C=C1NC(C)=C=C(CC)O1 | 68.0 ± 2.2 | 19.6 ± 0.7